Lowest calculated barriers found (gas phase, no zero-point energy; products apart; from a machine-learned potential, ±0.5 kcal/mol)

{
  "reactant": "CNC1(N)N=C1C",
  "reactions_kcal_mol": [
    {
      "product": "C/N=C(\\N)C(C)=N",
      "barrier": 12,
      "reaction_energy": -36
    },
    {
      "product": "CNC(=N)C(C)=N",
      "barrier": 12,
      "reaction_energy": -36
    },
    {
      "product": "CNC(C)(N)C#N",
      "barrier": 39,
      "reaction_energy": -31
    },
    {
      "product": "C=C1N=C1NC.N",
      "barrier": 60,
      "reaction_energy": 20,
      "type": "loss of ammonia"
    }
  ]
}